Easiest reactions found, calculated (gas phase, no zero-point energy; reactants and products apart; closed-shell steps only; from a machine-learned potential)

reaction, barrier, reaction energy (kJ/mol)
C=C1CC(=O)P(C)S1>>C=PC(=O)CC(C)=S,213 ± 2,140 ± 2
C=C1CC(=O)P(C)S1>>CP1CC(=S)CC1=O,270 ± 2,33 ± 2
C=C1CC(=O)P(C)S1>>C=C1C=C(O)P(C)S1,287 ± 2,19 ± 2
C=C1CC(=O)P(C)S1>>C=PC(=O)CC(=C)S,295 ± 2,160 ± 2
C=C1CC(=O)P(C)S1>>C/P=C1/CC(=S)CO1,306 ± 9,128 ± 2
C=C1CC(=O)P(C)S1>>C/P=C1\CC(=S)CO1,314 ± 9,133 ± 2
C=C1CC(=O)P(C)S1>>CP1OC12CC(=S)C2,332 ± 2,154 ± 2
C=C1CC(=O)P(C)S1>>CP1S[C@@]23CO[C@@]12C3,384 ± 3,271 ± 2
CNC1COCC/C1=C(\C)F>>C=N.CC(F)C1=CCOCC1,261 ± 3,75 ± 3
CNC1COCC/C1=C(\C)F>>C=C(NC)/C(CCO)=C(/C)F,368 ± 3,21 ± 3
CNC1COCC/C1=C(\C)F>>[CH2-][OH+]CCC(/C=N/C)=C(\C)F,374 ± 3,359 ± 3
CNC1COCC/C1=C(\C)F>>CC1=C2CCOCC2NC1.F,379 ± 3,-21 ± 3
CNC1COCC/C1=C(\C)F>>CNC(C)/C(CC=O)=C(/C)F,395 ± 9,5 ± 3
CNC1COCC/C1=C(\C)F>>C/N=C/COCC/C=C(\C)F,437 ± 3,68 ± 3
C=NCCCC.CCCC(=S)S>>CC/C=C(\S)SCNCCCC,99 ± 4,-43 ± 4
C/C(=C(/N)Cl)C1CO1>>C/C(=C/CO)C(=N)Cl,82 ± 2,-75 ± 2
C/C(=C(/N)Cl)C1CO1>>CC(=C=N)C1CO1.Cl,184 ± 2,105 ± 2
C/C(=C/S)C(=O)O>>CC(C=S)=C(O)O,37 ± 2,34 ± 2
C/C(=C/S)C(=O)O>>CC(=C=O)C=S.O,151 ± 2,132 ± 2
C/C(=C/S)C(=O)O>>C/C=C/S.O=C=O,273 ± 2,-1 ± 2
C[C@H](F)S[C@@H](C)F>>C=CSC(C)F.F,235 ± 2,64 ± 2
C[C@H](F)S[C@@H](C)F>>C=CF.CC(F)S,298 ± 2,109 ± 2
C[C@H](F)S[C@@H](C)F>>CC(F)F.CC=S,324 ± 2,61 ± 2
FC1=CCCCC=N1>>FC1=NCCCC=C1,130 ± 2,-27 ± 2
FC1=CCCCC=N1>>FC1=NC=CCCC1,143 ± 2,-30 ± 2
FC1=CCCCC=N1>>FC1=N[C@@H]2CCC[C@@H]12,288 ± 2,158 ± 2
FC1=CCCCC=N1>>C=C/C=N\C(F)C=C,304 ± 2,86 ± 2
FC1=CCCCC=N1>>C=C/C=C(/F)NC=C,316 ± 2,70 ± 2
FC1=CCCCC=N1>>FC1=N[C@@H]2C[C@@H]2CC1,325 ± 3,-7 ± 2
FC1=CCCCC=N1>>C1#CN=CCCC1.F,338 ± 3,227 ± 2
CCC(F)(Cl)CCO>>CC/C(F)=C\CO.Cl,215 ± 2,94 ± 2
CCC(F)(Cl)CCO>>C/C=C(/F)CCO.Cl,218 ± 2,88 ± 2
CCC(F)(Cl)CCO>>CC/C(F)=C/CO.Cl,222 ± 2,87 ± 2
CCC(F)(Cl)CCO>>C/C=C(\Cl)CCO.F,239 ± 3,60 ± 2
CCC(F)(Cl)CCO>>CC/C(Cl)=C/CO.F,266 ± 2,69 ± 2
CCC(F)(Cl)CCO>>C/C=C(/Cl)CCO.F,269 ± 2,72 ± 2
CCC(F)(Cl)CCO>>C=CC(F)(Cl)CC.O,282 ± 2,58 ± 2
CCC(F)(Cl)CCO>>C=O.CCC(C)(F)Cl,403 ± 2,75 ± 2